Calculated start, saddle point and product (gas phase, no zero-point energy; ±0.6 kcal/mol)

CN[C@@H]1C[C@]1(F)C(C)=O → C/N=C\C/C(F)=C(/C)O

Start (Å)
C 0.724 0.963 2.534
N 0.072 0.966 1.230
C -0.381 -0.338 0.871
C 0.531 -1.423 0.345
C -0.465 -0.761 -0.564
F -1.568 -1.501 -0.907
C -0.001 0.144 -1.652
C -0.866 0.235 -2.874
O 1.026 0.778 -1.519
H 1.558 0.255 2.599
H -0.004 0.701 3.302
H 1.095 1.962 2.750
H 0.716 1.300 0.525
H -1.222 -0.689 1.456
H 1.564 -1.163 0.162
H 0.316 -2.448 0.607
H -0.441 0.964 -3.556
H -0.931 -0.742 -3.352
H -1.879 0.516 -2.591

Saddle point (Å), 29 kcal/mol above the start
C 1.239 0.958 1.938
N -0.117 0.983 1.366
C -0.693 -0.202 1.181
C 0.089 -1.413 0.792
C -0.316 -1.115 -0.609
F -1.303 -1.940 -1.051
C -0.075 0.028 -1.355
C -0.776 0.235 -2.666
O 0.677 0.977 -0.907
H 1.996 0.709 1.191
H 1.295 0.254 2.765
H 1.452 1.953 2.319
H 0.146 1.305 0.227
H -1.768 -0.243 1.051
H 1.150 -1.324 0.990
H -0.308 -2.373 1.100
H -0.081 0.708 -3.357
H -1.145 -0.694 -3.090
H -1.618 0.912 -2.521

Product (Å), 3 kcal/mol from the start
C 1.223 0.875 2.407
N -0.220 0.866 2.207
C -0.761 -0.022 1.475
C -0.115 -1.135 0.685
C -0.441 -1.019 -0.772
F -0.987 -2.145 -1.303
C -0.258 0.037 -1.569
C -0.564 0.069 -3.022
O 0.287 1.210 -1.117
H 1.802 0.546 1.541
H 1.472 0.230 3.251
H 1.527 1.885 2.663
H 0.196 1.279 -0.162
H -1.843 0.033 1.373
H 0.961 -1.176 0.846
H -0.533 -2.079 1.032
H 0.352 0.238 -3.588
H -1.014 -0.863 -3.345
H -1.243 0.894 -3.238

Changing bonds at start, saddle and product (Å; atoms numbered as listed): N2–H13 1.01, 1.21, 2.44; C3–C5 1.50, 2.04, 2.48; O9–H13 2.13, 1.29, 0.96